Loss of ethanol, calculated (gas phase, no zero-point energy; products apart; closed-shell steps only; machine-learned potential, ±0.03 eV)

reaction energy in eV
CCO[C@](O)(S)[C@H](N)O → CCO.NC(O)C(O)=S: 0.32
CCO[C@](O)(S)[C@H](N)O → CCO.NC(O)C(=O)S: 0.23
CCOC1CN1 → C1=NC1.CCO: 1.17
CCO[C@@]1(C)C[C@H](O)C1 → C=C1CC(O)C1.CCO: 0.92
CSC(C)C(=O)CCO → CCO.CSC(C)=C=O: 1.35